Lowest calculated barriers found (electronic energies, gas phase; reactants and products apart; closed-shell steps only)

reactant: CB(N)C=O.OC1=CCN1
product: CB(N)[C@@H](O)[C@H]1CN=C1O
barrier: 41 ± 3 kJ/mol
reaction energy: -153 ± 3 kJ/mol

reactant: CB(N)C=O.OC1=CCN1
product: CB(N)COC1CNC1=O
barrier: 134 ± 3 kJ/mol
reaction energy: -171 ± 3 kJ/mol

reactant: CB(N)C=O.OC1=CCN1
product: CB(C=O)NC1(O)CCN1
barrier: 172 ± 3 kJ/mol
reaction energy: -114 ± 3 kJ/mol

* * *

reactant: C#C[C@@H]1OC[C@@H]1OCO
product: C#C[C@@H]1OC[C@@H]1O.C=O
barrier: 216 ± 2 kJ/mol
reaction energy: +70 ± 2 kJ/mol

reactant: C#C[C@@H]1OC[C@@H]1OCO
product: OCOC1C=C=COC1
barrier: 295 ± 2 kJ/mol
reaction energy: +16 ± 2 kJ/mol

reactant: C#C[C@@H]1OC[C@@H]1OCO
product: C#CC=O.C=COCO
barrier: 326 ± 2 kJ/mol
reaction energy: +32 ± 2 kJ/mol

reactant: C#C[C@@H]1OC[C@@H]1OCO
product: C1=C[C@@H]2OC[C@@H]2OCO1
barrier: 329 ± 2 kJ/mol
reaction energy: -104 ± 2 kJ/mol

* * *

reactant: Br/C(=C1\CO1)C1CCSS1
product: C=CC(SS)/C(Br)=C1/CO1
barrier: 283 ± 9 kJ/mol
reaction energy: +70 ± 3 kJ/mol

reactant: Br/C(=C1\CO1)C1CCSS1
product: Br.C(=C1CO1)=C1CCSS1
barrier: 301 ± 3 kJ/mol
reaction energy: +125 ± 3 kJ/mol

reactant: Br/C(=C1\CO1)C1CCSS1
product: S=CCC(S)/C(Br)=C1/CO1
barrier: 320 ± 9 kJ/mol
reaction energy: +82 ± 3 kJ/mol

* * *

reactant: CCCN1NO1
product: CCC[N+](=N)[O-]
barrier: 115 ± 9 kJ/mol
reaction energy: -203 ± 2 kJ/mol

reactant: CCCN1NO1
product: CCC/N=[NH+]/[O-]
barrier: 118 ± 9 kJ/mol
reaction energy: -164 ± 2 kJ/mol